Loss of chloromethane: 4 computed examples (electronic energies, gas phase; closed-shell steps only; ±3 kJ/mol)

(barrier; kJ/mol)
COC1(Cl)COC=NC1=O → CCl.O=C1COC=NC1=O: 323
COC(Cl)C(=O)CSC → CCl.CSCC(=O)C=O: 339
CC(S)(CCl)OCO → CC(=S)OCO.CCl: 353
C#C/N=C(\Cl)N(C)C → C#CN=C=NC.CCl: 385